Computed reactions, easiest found (gas phase, electronic energies; reactants and products apart; closed-shell steps only)

product, reaction energy, barrier (kJ/mol)

# N=NC(N)(F)Cl
Cl.N=NC(=N)F	56 ± 2	148 ± 2  (loss of hydrogen chloride)
N=C(F)N(N)Cl	77 ± 2	159 ± 2
F.N=NC(=N)Cl	63 ± 2	220 ± 2  (loss of hydrogen fluoride)
N=C(F)Cl.N=N	81 ± 2	247 ± 2

* * *

# CC[C@]12CC[C@H]1OC2
CCC1(CO)C=CC1	-22 ± 1	263 ± 1
C=O.CCC1=CCC1	55 ± 1	278 ± 9  (retro-[2+2] cycloaddition)

* * *

# C=C(C)/N=C(\C)CCO
C=C(C)NC(=C)C.C=O	109 ± 3	164 ± 3  (loss of formaldehyde)
C=C(CCO)N=C(C)C	2 ± 3	191 ± 3  ([1,5] hydrogen shift)
C=C(C)N/C(C)=C\CO	25 ± 3	252 ± 3
CC(CCO)N=C1CC1	114 ± 3	344 ± 9

* * *

# C[C@H]1C[C@@](N)(O)[C@H](Cl)C[C@H]1F
C[C@H]1CC(=O)[C@H](Cl)C[C@H]1F.N	63 ± 3	185 ± 3  (loss of ammonia)
C[C@H]1CC(=N)[C@H](Cl)C[C@H]1F.O	80 ± 3	241 ± 3  (loss of water)
C[C@@H]1C=C[C@@H](Cl)[C@](N)(O)C1.F	78 ± 3	274 ± 3  (loss of hydrogen fluoride)
C[C@H]1C[C@@](N)(O)C=C[C@H]1F.Cl	103 ± 3	284 ± 3  (loss of hydrogen chloride)
C[C@@H](CC(N)=O)[C@H](F)CCCl	3 ± 3	323 ± 3

* * *

# N#CF.NC1NSC1=S
N=C(F)SC1=C(N)NS1	-117 ± 3	91 ± 3  (addition)
N=C(F)NC1NSC1=S	-158 ± 3	154 ± 3  (addition)

* * *

# NC(=O)C(=O)Cl.O=C=C(Cl)C=O
NC(OC(=O)C(Cl)=C=O)C(=O)Cl	-46 ± 4	116 ± 4  (addition)
NC(=O)C1(Cl)OC=C(Cl)O1.[C-]#[O+]	-5 ± 4	247 ± 4